Calculated start, saddle point and product (electronic energies, gas phase; ±0.5 kcal/mol)

CC#CC1(O)CS1 → CC#CC(=O)CS

13
reactant, positions in Å
C 1.17 0.05 -2.60
C 0.68 0.02 -1.22
C 0.29 -0.02 -0.08
C -0.21 -0.03 1.27
O 0.66 0.62 2.14
C -1.67 0.04 1.50
S -0.96 -1.60 1.87
H 0.34 0.15 -3.29
H 1.71 -0.87 -2.84
H 1.85 0.89 -2.74
H 0.42 0.36 3.03
H -1.99 0.61 2.36
H -2.32 0.08 0.64

13
transition state, 25 kcal/mol above the reactant
C 1.02 0.51 -2.68
C 0.65 0.34 -1.29
C 0.37 0.19 -0.12
C -0.06 0.01 1.21
O 0.79 0.17 2.15
C -1.45 -0.33 1.56
S -1.12 -1.76 2.65
H 0.15 0.63 -3.31
H 1.58 -0.37 -3.02
H 1.67 1.38 -2.79
H 0.33 -0.38 2.91
H -1.92 0.49 2.09
H -2.02 -0.58 0.67

13
product, -11 kcal/mol relative to the reactant
C 0.73 1.19 -2.65
C 0.57 0.66 -1.30
C 0.47 0.22 -0.18
C 0.30 -0.32 1.16
O 1.20 -0.33 1.96
C -1.10 -0.81 1.45
S -1.26 -1.67 3.03
H -0.24 1.37 -3.11
H 1.28 0.49 -3.27
H 1.28 2.13 -2.62
H -0.09 -1.22 3.50
H -1.76 0.06 1.41
H -1.41 -1.47 0.65

Bond lengths, start to saddle to product (Å; atoms in order): C4–S7 1.84, 2.52, 2.79; O5–H11 0.96, 1.04, 2.20; S7–H11 2.66, 2.02, 1.34


CC1=C(Cl)C(=O)CO1 → CC(=O)/C(Cl)=C1\CO1 ([1,5] shift of a group)

13
reactant, positions in Å
C 1.05 1.17 1.31
C 0.29 0.32 0.37
C -0.56 0.65 -0.63
Cl -1.03 2.22 -1.10
C -1.04 -0.57 -1.26
O -1.81 -0.73 -2.18
C -0.33 -1.67 -0.49
O 0.47 -1.01 0.51
H 0.88 2.22 1.08
H 2.11 0.94 1.24
H 0.73 0.97 2.33
H -1.04 -2.33 0.01
H 0.33 -2.25 -1.14

13
transition state, 52 kcal/mol above the reactant
C 1.08 1.30 1.34
C 0.44 0.24 0.50
C -0.52 0.59 -0.53
Cl -1.00 2.19 -0.91
C -0.98 -0.52 -1.16
O -1.76 -0.97 -2.07
C -0.60 -1.84 -0.86
O 0.73 -0.95 0.69
H 0.98 2.29 0.91
H 2.13 1.05 1.48
H 0.60 1.29 2.32
H -1.22 -2.44 -0.21
H 0.17 -2.32 -1.45

13
product, 38 kcal/mol relative to the reactant
C 1.18 1.53 1.35
C 0.71 0.28 0.66
C -0.42 0.41 -0.29
Cl -1.15 1.94 -0.61
C -0.89 -0.67 -0.92
O -1.84 -1.01 -1.79
C -0.94 -2.06 -1.23
O 1.22 -0.81 0.85
H 1.51 2.26 0.61
H 2.00 1.27 2.02
H 0.36 1.98 1.90
H -1.43 -2.74 -0.55
H -0.24 -2.47 -1.95

Changing bonds at start, saddle and product (Å; atoms numbered as listed): C7–O8 1.44, 2.23, 3.24; O6–C7 2.44, 1.89, 1.50